Calculated start, saddle point and product (gas phase, no zero-point energy; ±0.03 eV)

CC(C)C(N)(Cl)C(=O)Cl → CC(C)C(=N)C(O)(Cl)Cl

Reactant (Å):
C -0.442 -1.647 0.598
C -0.427 -0.122 0.516
C -1.833 0.349 0.153
C 0.708 0.372 -0.403
N 1.854 -0.442 -0.302
Cl 0.078 0.480 -2.157
C 1.218 1.809 -0.182
O 2.322 2.146 -0.452
Cl 0.085 2.970 0.499
H 0.460 -2.049 1.051
H -0.576 -2.083 -0.394
H -1.289 -1.958 1.206
H -0.163 0.270 1.503
H -2.201 -0.201 -0.711
H -1.891 1.408 -0.073
H -2.495 0.143 0.993
H 1.679 -1.386 -0.607
H 2.634 -0.043 -0.805

Transition state (Å), 1.02 eV above it:
C -0.396 -1.683 0.952
C -0.496 -0.204 0.589
C -1.812 0.098 -0.128
C 0.729 0.270 -0.124
N 1.839 -0.351 -0.196
Cl -0.068 1.636 -2.326
C 0.993 1.651 -0.803
O 2.237 1.763 -1.059
Cl 0.300 2.933 0.293
H 0.462 -1.899 1.589
H -0.335 -2.299 0.054
H -1.287 -1.984 1.499
H -0.488 0.389 1.510
H -1.872 -0.432 -1.076
H -1.930 1.159 -0.320
H -2.631 -0.236 0.509
H 1.967 -1.284 0.162
H 2.507 0.489 -0.687

Product (Å), at 0.44 eV:
C -0.394 -1.609 1.142
C -0.480 -0.186 0.607
C -1.781 0.012 -0.173
C 0.760 0.180 -0.178
N 1.766 -0.560 -0.404
Cl 0.025 1.655 -2.318
C 0.949 1.593 -0.760
O 2.253 1.861 -0.986
Cl 0.285 2.840 0.318
H 0.489 -1.763 1.762
H -0.383 -2.336 0.329
H -1.268 -1.819 1.755
H -0.496 0.503 1.456
H -1.794 -0.606 -1.070
H -1.927 1.047 -0.470
H -2.617 -0.284 0.460
H 1.651 -1.499 -0.039
H 2.683 0.983 -0.997

Changing bonds at start, saddle and product (Å; atoms numbered as listed): C4–Cl6 1.87, 2.71, 2.70; N5–H18 1.01, 1.18, 1.89; Cl6–C7 2.64, 1.86, 1.81; O8–H18 2.24, 1.35, 0.98